Computed reactions and their energies (electronic energies, gas phase; products apart; from a machine-learned potential, ±1.5 kJ/mol)

**CC1CC12C(=O)OC2=O**
  CC1CC1=C=O.O=C=O   ΔE = 54 kJ/mol  (retro-[2+2] cycloaddition)
  C=CCC(=C=O)C(=O)O   ΔE = -1 kJ/mol